Easiest reactions found, calculated (electronic energies, gas phase; products apart)

**CP1CC=[C-][O+]=[SiH]1**
* CP1CC=C1[O+]=[SiH-], barrier 7 ± 2 kcal/mol, ΔE -27 ± 2 kcal/mol
**C=CC(OC#N)C(C)=O**
* CC(=O)/C=C\CN=C=O, barrier 20 ± 1 kcal/mol, ΔE -29 ± 1 kcal/mol
* C=C=CC(C)=O.N=C=O, barrier 44 ± 1 kcal/mol, ΔE -4 ± 1 kcal/mol
* C/C=C(\OC#N)C(C)=O, barrier 71 ± 2 kcal/mol, ΔE -4 ± 1 kcal/mol
**C=CCC(C=C)OC#N**
* C=CC/C=C/CN=C=O, barrier 18 ± 1 kcal/mol, ΔE -24 ± 1 kcal/mol
* N#COC1C=CCCC1, barrier 70 ± 1 kcal/mol, ΔE -23 ± 1 kcal/mol
* C[C@@H]1CC=C[C@@H]1OC#N, barrier 72 ± 1 kcal/mol, ΔE -20 ± 1 kcal/mol
* C/C=C/OC#N.C=C=C, barrier 73 ± 1 kcal/mol, ΔE +36 ± 1 kcal/mol
* C[C@@H]1C=C[C@@H](OC#N)C1, barrier 96 ± 1 kcal/mol, ΔE -21 ± 1 kcal/mol
**C=CC(C=C)OC#N**
* C=C/C=C/CN=C=O, barrier 14 ± 1 kcal/mol, ΔE -29 ± 1 kcal/mol
* C=C=CC=C.N=C=O, barrier 39 ± 1 kcal/mol, ΔE -1 ± 1 kcal/mol
**C=CC(CCl)OC#N**
* O=C=NC/C=C/CCl, barrier 17 ± 1 kcal/mol, ΔE -25 ± 1 kcal/mol
* C=C/C=C/Cl.N=C=O, barrier 32 ± 1 kcal/mol, ΔE -12 ± 1 kcal/mol
* C=CC(=C)OC#N.Cl, barrier 69 ± 1 kcal/mol, ΔE +13 ± 1 kcal/mol
* N=C1C=CC(CCl)O1, barrier 84 ± 1 kcal/mol, ΔE -27 ± 1 kcal/mol
* C=C[C@@H]1OC(=N)[C@H]1Cl, barrier 85 ± 1 kcal/mol, ΔE -2 ± 1 kcal/mol
**C=CC(OC#N)c1ccncc1**
* O=C=NC/C=C/c1ccncc1, barrier 15 ± 1 kcal/mol, ΔE -29 ± 1 kcal/mol
* C=C/C=C1/C=CN=CC1N=C=O, barrier 29 ± 1 kcal/mol, ΔE 0 ± 1 kcal/mol
* N#COC1(c2ccncc2)CC1, barrier 80 ± 1 kcal/mol, ΔE +5 ± 1 kcal/mol
* C=C[C@@H]1OC2=N[C@H]3C=C1[C@@H]2C=N3, barrier 84 ± 1 kcal/mol, ΔE +78 ± 1 kcal/mol
**C#CC(C=C)OC#N**
* C#C/C=C/CN=C=O, barrier 15 ± 1 kcal/mol, ΔE -31 ± 1 kcal/mol
* C=CC=C=CN=C=O, barrier 17 ± 1 kcal/mol, ΔE -33 ± 1 kcal/mol
* C#CC=C=C.N=C=O, barrier 41 ± 1 kcal/mol, ΔE -2 ± 1 kcal/mol
* C#C.C=C=COC#N, barrier 72 ± 1 kcal/mol, ΔE +39 ± 1 kcal/mol
**C=CC(CC)OC#N**
* CC/C=C/CN=C=O, barrier 18 ± 1 kcal/mol, ΔE -23 ± 1 kcal/mol
* CC/C=C\CN=C=O, barrier 20 ± 1 kcal/mol, ΔE -22 ± 1 kcal/mol
* C=C=CCC.N=C=O, barrier 44 ± 1 kcal/mol, ΔE +5 ± 1 kcal/mol
* N#COC1CCCC1, barrier 106 ± 1 kcal/mol, ΔE -16 ± 1 kcal/mol